Isomers by computed energy, kcal/mol (gas phase, no zero-point energy; best shapes found; from a machine-learned potential, ±0.4 kcal/mol)

isomer,energy
C=N/N=C\C=C=O,0.0
CN1N=CC1=C=O,28.1
C/N=N\C=C=C=O,34.2
C=NN1CC1=C=O,42.2

isomer,energy
C=CC(O)C#N,0.0
C[C@@H]1O[C@@H]1C#N,7.4
C[C@@H]1O[C@H]1C#N,7.7
N=C1C=CC1O,19.6
C=CC1(O)C=N1,32.5